Calculated reactions, lowest barriers found (gas phase, no zero-point energy; reactants and products apart; closed-shell steps only)

Start: FC#CCC1CC1
→ C1=CC1.C=C=CF: barrier 64 ± 1 kcal/mol   energy change 40 ± 1 kcal/mol
→ C=C(C)CC#CF: barrier 71 ± 2 kcal/mol   energy change -9 ± 1 kcal/mol
→ C/C=C/CC#CF: barrier 72 ± 2 kcal/mol   energy change -8 ± 1 kcal/mol
→ F/C=C1\CC12CC2: barrier 75 ± 2 kcal/mol   energy change -5 ± 1 kcal/mol

Start: C=NC#CSCCO
→ C=CO.C=NC=C=S: barrier 44 ± 1 kcal/mol   energy change 9 ± 1 kcal/mol
→ C=N/C=C1/OCCS1: barrier 56 ± 1 kcal/mol   energy change -31 ± 1 kcal/mol
→ C=NC1[C]SCCO1: barrier 65 ± 1 kcal/mol   energy change 19 ± 1 kcal/mol
→ C=CSC#CN=C.O: barrier 70 ± 1 kcal/mol   energy change 15 ± 1 kcal/mol
→ OC1CN=C=CSC1: barrier 98 ± 1 kcal/mol   energy change -18 ± 1 kcal/mol

Start: C[C@H]([C@H](C)S)[C@@H]1CCC1=N
→ C=C=N.C=C[C@H](C)[C@H](C)S: barrier 71 ± 1 kcal/mol   energy change 30 ± 1 kcal/mol
→ C=C[C@@H](C)[C@@H]1CCC1=N.S: barrier 73 ± 1 kcal/mol   energy change 22 ± 1 kcal/mol
→ C[C@@H](CCCC#N)[C@H](C)S: barrier 85 ± 1 kcal/mol   energy change -19 ± 1 kcal/mol

Start: CCC1=C(C)C(C)(C)C1
→ C=C(CC)C(C)=C(C)C: barrier 40 ± 1 kcal/mol   energy change -1 ± 1 kcal/mol
→ C.CCC1=C(C)C(C)=C1: barrier 96 ± 2 kcal/mol   energy change 54 ± 1 kcal/mol
→ CC=C=C(C)C(C)(C)C: barrier 104 ± 1 kcal/mol   energy change 8 ± 1 kcal/mol

Start: C=O.CN(N)C(=O)C#N
→ C/[N+]([NH-])=C(/C#N)OCO: barrier 50 ± 1 kcal/mol   energy change 17 ± 1 kcal/mol

Start: CB1OCCC1C
→ C[BH-]1[O+]=CCC1C: barrier 67 ± 1 kcal/mol   energy change 41 ± 1 kcal/mol
→ CBOC/C=C\C: barrier 71 ± 1 kcal/mol   energy change 27 ± 1 kcal/mol
→ C=BOCCCC: barrier 79 ± 1 kcal/mol   energy change 47 ± 1 kcal/mol
→ C=CC(C)B(C)O: barrier 84 ± 1 kcal/mol   energy change 7 ± 1 kcal/mol
→ C=C.CC(C)B=O: barrier 91 ± 1 kcal/mol   energy change 22 ± 1 kcal/mol

Start: CC(=C=C(N)O)/N=C/N
→ CC(=C=C=O)/N=C/N.N: barrier 40 ± 1 kcal/mol   energy change 5 ± 1 kcal/mol
→ CC(=C\C(=N)O)/N=C/N: barrier 41 ± 1 kcal/mol   energy change -28 ± 1 kcal/mol
→ CC(=C=C=N)/N=C/N.O: barrier 53 ± 1 kcal/mol   energy change 16 ± 1 kcal/mol
→ CC#CC(N)O.N#CN: barrier 58 ± 1 kcal/mol   energy change 18 ± 1 kcal/mol

Start: C/C=C(\F)C1(C)[SiH2]CSC1=N
→ CC/C(F)=C(\C)[SiH2]CSC#N: barrier 44 ± 1 kcal/mol   energy change 5 ± 1 kcal/mol
→ C/C=C(\F)C(C)(C#N)[SiH2]CS: barrier 63 ± 1 kcal/mol   energy change 5 ± 1 kcal/mol

Start: CC(=O)OCN.NC1=NN1
→ CC(O)(OCN)N1NC1=N: barrier 27 ± 1 kcal/mol   energy change 2 ± 1 kcal/mol

Start: CC/C(=C/CO)C(F)=S
→ CCC1=CCOC1(F)S: barrier 28 ± 1 kcal/mol   energy change -11 ± 1 kcal/mol
→ CCC(/C=C/O)=C(\F)S: barrier 31 ± 1 kcal/mol   energy change 4 ± 1 kcal/mol
→ CC/C(=C(\F)S)C1CO1: barrier 38 ± 1 kcal/mol   energy change 22 ± 1 kcal/mol
→ CCC(=C=S)/C=C/O.F: barrier 60 ± 1 kcal/mol   energy change 15 ± 1 kcal/mol
→ C=C/C(CC)=C(/F)SO: barrier 70 ± 2 kcal/mol   energy change 17 ± 1 kcal/mol
→ CCC1=CCOSC1F: barrier 74 ± 1 kcal/mol   energy change 6 ± 1 kcal/mol

Start: C=C1CC(F)C1(S)S
→ C=C1CC(F)C1=S.S: barrier 50 ± 1 kcal/mol   energy change 17 ± 1 kcal/mol
→ C[C@]12C[C@H](F)[C@@]1(S)S2: barrier 54 ± 1 kcal/mol   energy change -6 ± 1 kcal/mol
→ C=CCC(F)C(=S)S: barrier 55 ± 2 kcal/mol   energy change -11 ± 1 kcal/mol
→ C=C1C=CC1(S)S.F: barrier 65 ± 1 kcal/mol   energy change 17 ± 1 kcal/mol
→ C=C(CCF)C(=S)S: barrier 70 ± 1 kcal/mol   energy change -11 ± 1 kcal/mol
→ C=C1CC=[S+][C-]1S.F: barrier 85 ± 1 kcal/mol   energy change 18 ± 1 kcal/mol

Start: CCN(P)C/C=C/C(C)(C)O
→ C/C=N\P.C=CCC(C)(C)O: barrier 59 ± 1 kcal/mol   energy change 15 ± 1 kcal/mol
→ CCN1CCC(C(C)(C)O)P1: barrier 78 ± 1 kcal/mol   energy change -23 ± 1 kcal/mol
→ C.CCN(P)C/C=C/C(C)=O: barrier 85 ± 1 kcal/mol   energy change 6 ± 1 kcal/mol
→ C=CCN(P)CC.CC(C)=O: barrier 87 ± 1 kcal/mol   energy change 12 ± 1 kcal/mol